Computed activation energies (gas phase, electronic energies; closed-shell steps only; ±0.6 kcal/mol)

Start: CC1=CNC(=O)C1=S

| product | barrier (kcal/mol) |
|---|---|
| CC1=CN=C(O)C1=S | 56.9 |
| CC1=C(S)C(=O)N=C1 | 91.0 |
| CC(=C=S)CN=C=O | 109.7 |

---

Start: NS/C=C\[SiH](N)CBr

| product | barrier (kcal/mol) |
|---|---|
| NS/C=C\C[SiH](N)Br | 47.0 |
| C[Si](N)(Br)/C=C\SN | 53.3 |
| N[C@H](C=S)[Si@H](N)CBr | 64.4 |
| N=[S+][CH-]C[SiH](N)CBr | 74.4 |
| NSC[C@H]1N[Si@H]1CBr | 86.8 |

---

Start: CC(C)(CO)CC=S

| product | barrier (kcal/mol) |
|---|---|
| CC1(C)COC(S)C1 | 26.3 |
| C=CS.CC(C)=CO | 48.3 |
| CC1(C)CCSC1O | 53.3 |
| CC(C)(/C=C/S)CO | 59.2 |
| CC(C)(C)COC=S | 88.0 |
| C=O.CC(C)CC=S | 95.2 |

---

Start: CC(=O)NC(N=O)C(Cl)=C=S

| product | barrier (kcal/mol) |
|---|---|
| CC(=O)N/C(=N\O)C(Cl)=C=S | 28.7 |
| CC(=N)OC(=S)/C(Cl)=C/N=O | 39.8 |
| CC(=O)N1C(S)=C(Cl)C1N=O | 62.7 |
| CC1=N[C@H](N=O)[C@@H](Cl)C(=S)O1 | 63.3 |
| C=C1N[C@H](N=O)[C@@H](Cl)C(=S)O1 | 71.0 |